Addition: 15 computed examples (gas phase, electronic energies; relative to separate molecules; closed-shell steps only)

(barrier, reaction energy; kcal/mol)
CSc1nc(Br)co1.S=C1CCNS1 → CS[C@H]1N=C(Br)[C@H]([C@@H]2CNSC2=S)O1: 63.9 ± 1.0, -8.5 ± 1.0
FC1=COC2=C1C2.NOC/C=N/S → NO/C=C/N(S)[C@]12C[C@H]1C(F)=CO2: 10.6 ± 0.9, -62.0 ± 0.9
C#CC(C)=O.C/C=C1/NC1F → C=C[C@]1(/C=C/C(C)=O)N[C@H]1F: 23.8 ± 0.8, -52.6 ± 0.8
CCCPOC.O=CC1=NCC1 → CCCP(OC)N1CCC1C=O: 39.3 ± 0.8, -34.8 ± 0.8
C/C=N/NC=O.C=C=CC → CC#CCN(CC)NC=O: 43.2 ± 0.7, -8.4 ± 0.7
O/C=C/Br.O=C1NC1O → O=C[C@H](Br)[C@@]1(O)N[C@H]1O: 13.1 ± 0.6, -30.6 ± 0.7
NC(F)OC=O.NCC(F)C=O → NC/C(F)=C\O[C@H](O)O[C@@H](N)F: 45.0 ± 0.8, 5.7 ± 0.8
CC(N)C=S.[SiH3]CC1=CN1 → C[C@H](N)CS[C@H]1N=C1C[SiH3]: -0.9 ± 0.7, -57.9 ± 0.7
C1=CP2CC2S1.CC(=N)C(C)P → CC(=N)[C@H](C)P[C@H]1CP2C[C@H]2S1: 42.7 ± 0.8, -21.6 ± 0.8
CO/C=C/CS.ClC1=CN1 → COC[C@H](CS)[C@]1(Cl)C=N1: 12.9 ± 0.7, -60.9 ± 0.7
C=CC(N)(N)N.CC(C=O)CS → C/C(=C\OCCC(N)(N)N)CS: 41.3 ± 0.8, -10.1 ± 0.8
C/C(C=S)=C/N.CCC1=CSS1 → CCC1[CH-][S+](S/C=C(/C)C=N)S1: 39.4 ± 0.9, 25.8 ± 0.8
CCC(C)CBr.SC1=CC=CC1 → C[C@H](CBr)[C@@H](C)[C@@]1(S)C=CCC1: 53.6 ± 2.2, -15.9 ± 0.8
C=CC(=C)ON.OC1CC(=S)C1 → C=C(ON)[C@H](C)SC1=C[C@@H](O)C1: 29.2 ± 0.8, -17.7 ± 0.8
C=NC1=C(Br)C1.N=C=C=CF → N#C/C(=C/F)CNC1=C(Br)C1: 6.5 ± 0.8, -62.6 ± 0.8